Computed barriers and reaction energies (gas phase, electronic energies; products apart; machine-learned potential, ±0.6 kcal/mol)

reactant: CCC(C)C(=[NH:1])[O:2][CH2:3][OH:4]
product: CCC(C)C([NH2:1])=[O:2].[CH2:3]=[O:4]
bonds: broken O2–C3, O4–H5; formed N1–H5
barrier: 18.1 kcal/mol
reaction energy: +6.1 kcal/mol

reactant: CCC(C)C(=[NH:1])[O:2][CH2:3]O
product: CCC(C)C([NH:1][CH2:3]O)=[O:2]
bonds: broken O2–C3; formed N1–C3
barrier: 53.5 kcal/mol
reaction energy: -12.8 kcal/mol